Calculated reactions (gas phase, electronic energies; closed-shell steps only)

product, barrier (kcal/mol)

Reactions of C#CCCC(=O)OO[N+](=O)[O-]
C#CCC=C=O.O=[N+]([O-])OO	74.1 ± 0.8

* * *

Reactions of COc1ccc(C(Cl)CC(N)=O)cc1
COc1ccc(C(Cl)CC(=N)O)cc1	47.0 ± 1.0  ([1,3] hydrogen shift)

* * *

Reactions of ClCCc1ccc(Cl)cc1
C=Cc1ccc(Cl)cc1.Cl	62.5 ± 0.7  (loss of hydrogen chloride)
Cl[C@H]1C[C@@]12C=C[C@H](Cl)C=C2	91.5 ± 0.7

* * *

Reactions of NC(=O)CC(Cl)C1CC1
N=C(O)CC(Cl)C1CC1	46.9 ± 0.6  ([1,3] hydrogen shift)
N/C(O)=C\C(Cl)C1CC1	66.8 ± 0.6  ([1,3] hydrogen shift)
C=CCC(Cl)CC(N)=O	70.4 ± 2.1
NC(=O)C(CCl)C1CC1	73.0 ± 0.6
C=C(C)C(Cl)CC(N)=O	74.5 ± 2.1
N[C@]1(O)C[C@@]1(Cl)C1CC1	78.1 ± 0.6
C=C(N)O.ClC=C1CC1	80.9 ± 0.6
CC(Cl)C1CC1.N=C=O	85.9 ± 0.6  (loss of isocyanic acid)

* * *

Reactions of N#CCC[C@H](Cl)[C@H]1CO1
CC(=O)C(Cl)CCC#N	61.9 ± 2.1
N#CCC/C(Cl)=C/CO	66.7 ± 0.6
C=C(Cl)C1CO1.C=C=N	75.4 ± 0.7
N#C[C@@H]1C[C@H](Cl)[C@H]1CO	79.9 ± 2.1
N=C=CC[C@H](Cl)[C@H]1CO1	96.1 ± 0.6

* * *

Reactions of ClCCC1CCC1
C=C.C=CCCCl	68.1 ± 2.1  (retro-[2+2] cycloaddition)
C1C[C@@H]2C[C@H]1C2.Cl	78.6 ± 0.5  (loss of hydrogen chloride)
CC/C=C/CCCl	78.6 ± 2.1
C=C1CCC1.CCl	94.2 ± 2.1  (loss of chloromethane)
CCC/C=C/CCl	94.7 ± 0.5